Calculated reaction path (gas phase, electronic energies; from a machine-learned potential, ±0.6 kcal/mol)

N[C@H]1C[C@H]2C[C@@]2(F)S1 → N=CC[C@H]1C[C@@]1(F)S

Reactant (Å):
N -0.145 2.042 -1.588
C -0.479 0.785 -0.991
C 0.757 -0.067 -0.705
C 0.351 -1.153 0.265
C 0.512 -0.954 1.766
C -0.803 -0.729 1.113
F -1.797 -1.627 1.375
S -1.324 0.908 0.668
H 0.406 2.609 -0.957
H -0.967 2.568 -1.849
H -1.164 0.256 -1.651
H 1.525 0.579 -0.275
H 1.149 -0.475 -1.636
H 0.342 -2.179 -0.075
H 0.603 -1.855 2.357
H 1.057 -0.091 2.118

Transition state (Å), 45.5 kcal/mol above it:
N -0.406 1.804 -1.689
C -0.221 0.543 -1.540
C 0.827 -0.028 -0.672
C 0.207 -0.995 0.311
C 0.587 -0.902 1.785
C -0.748 -0.425 1.325
F -1.757 -1.331 1.628
S -1.231 1.262 1.280
H -0.023 2.412 -0.971
H -1.178 2.152 -2.234
H -0.834 -0.119 -2.142
H 1.346 0.775 -0.153
H 1.533 -0.550 -1.327
H -0.011 -1.987 -0.066
H 0.626 -1.842 2.317
H 1.307 -0.153 2.078

Product (Å), at +12.5 kcal/mol:
N -0.891 1.367 -1.876
C -0.187 0.308 -1.890
C 0.829 0.042 -0.816
C 0.203 -0.760 0.298
C 0.795 -0.797 1.693
C -0.503 -0.102 1.437
F -1.614 -0.782 1.876
S -0.611 1.650 1.631
H -1.113 1.908 0.414
H -1.553 1.371 -2.650
H -0.317 -0.471 -2.646
H 1.194 0.990 -0.427
H 1.673 -0.511 -1.234
H -0.280 -1.683 -0.002
H 0.742 -1.733 2.228
H 1.656 -0.178 1.895

Bond lengths, start to saddle to product (Å; atoms in order): N1–H9 1.01, 1.02, 2.36; C2–S8 1.87, 3.08, 3.79; S8–H9 2.92, 2.80, 1.34


C=CC(C=O)[Se]C → C[Se]C1C=CCO1

Reactant (Å):
C -2.119 -0.559 1.578
C -0.811 -0.322 1.454
C -0.104 0.233 0.265
Se 0.810 -1.264 -0.663
C 2.395 -0.300 -1.249
C -0.875 0.942 -0.815
O -2.073 1.026 -0.905
H -2.494 -0.988 2.496
H -2.822 -0.327 0.795
H -0.149 -0.583 2.271
H 0.721 0.879 0.574
H 2.148 0.438 -2.005
H 3.063 -1.045 -1.673
H 2.874 0.168 -0.393
H -0.222 1.392 -1.586

Transition state (Å), 55.8 kcal/mol above it:
C -2.108 -0.153 1.551
C -0.728 -0.189 1.797
C 0.077 0.347 0.806
Se 0.783 -1.343 -1.041
C 2.202 -0.227 -1.776
C -0.641 0.492 -0.449
O -1.887 0.249 -0.467
H -2.729 -0.976 1.893
H -2.633 0.774 1.400
H -0.318 -0.860 2.539
H 1.122 0.597 0.889
H 1.835 0.343 -2.624
H 3.009 -0.881 -2.094
H 2.579 0.445 -1.007
H -0.223 1.071 -1.272

Product (Å), at -0.7 kcal/mol:
C -1.973 -0.210 1.213
C -0.696 0.225 1.855
C 0.207 0.484 0.912
Se 0.447 -1.323 -1.342
C 2.067 -0.364 -1.833
C -0.391 0.230 -0.428
O -1.748 -0.051 -0.190
H -2.212 -1.255 1.436
H -2.829 0.405 1.494
H -0.551 0.283 2.922
H 1.228 0.798 1.055
H 1.797 0.575 -2.310
H 2.603 -0.984 -2.545
H 2.693 -0.183 -0.964
H -0.301 1.058 -1.132

Bond lengths, start to saddle to product (Å; atoms in order): C3–Se4 1.98, 2.60, 2.90; C1–O7 2.95, 2.07, 1.43; Se4–C6 2.78, 2.40, 1.99


C=C=NC1C/C1=C\C → CC(CC#N)C1=CC1 ([3,3] sigmatropic shift)

Reactant (Å):
C -2.314 -1.912 -0.006
C -1.009 -2.021 -0.101
N 0.192 -2.224 -0.191
C 1.165 -1.161 -0.279
C 1.415 -0.299 0.965
C 0.780 0.247 -0.239
C 0.165 1.262 -0.823
C -0.016 2.603 -0.185
H -2.919 -1.891 -0.899
H -2.781 -1.835 0.962
H 2.038 -1.462 -0.838
H 0.786 -0.508 1.821
H 2.442 -0.047 1.193
H -0.233 1.122 -1.820
H 0.395 2.610 0.822
H -1.073 2.866 -0.131
H 0.479 3.381 -0.767

Transition state (Å), 30.4 kcal/mol above it:
C -1.617 -0.704 -0.201
C -0.815 -1.820 -0.115
N 0.276 -2.312 -0.116
C 1.518 -1.115 -0.402
C 1.676 -0.319 0.880
C 0.961 0.145 -0.343
C -0.253 0.714 -0.693
C -0.755 1.936 0.034
H -2.308 -0.656 -1.034
H -2.027 -0.351 0.738
H 2.216 -1.649 -1.021
H 1.132 -0.712 1.736
H 2.628 0.141 1.118
H -0.492 0.680 -1.752
H -0.548 1.853 1.099
H -1.826 2.072 -0.106
H -0.254 2.829 -0.339

Product (Å), at -17.5 kcal/mol:
C -1.459 -0.592 0.155
C -1.267 -2.025 -0.068
N -1.109 -3.154 -0.260
C 2.131 -0.405 -0.416
C 1.811 -0.032 1.012
C 0.915 -0.022 -0.201
C -0.467 0.267 -0.642
C -0.798 1.743 -0.434
H -2.482 -0.334 -0.123
H -1.343 -0.389 1.221
H 2.891 -0.764 -1.081
H 1.702 -0.822 1.751
H 2.183 0.907 1.411
H -0.557 0.017 -1.700
H -0.718 2.007 0.620
H -1.813 1.959 -0.769
H -0.110 2.372 -0.995

Bond lengths, start to saddle to product (Å; atoms in order): N3–C4 1.44, 1.75, 4.25; C1–C7 4.11, 2.03, 1.54